Isomers, calculated energies in kcal/mol (electronic energies, gas phase; best shapes found; machine-learned potential, ±0.6 kcal/mol)

CNC(S)OCBr < C[N+]1([H-]Br)COCS1 < CNSCOCBr
0, 9, 11

COC1PNNC1=C=O < COC#CC(=O)NNP < OC(=C=C1CO1)NNP
0, 16, 44

FC/C=C1/PC1CCl < FCC(P)=C=CCCl < FCC#CC(P)CCl
0, 7, 11

C=CCC[Si](C)(C)F < C=CCC[SiH](F)CC < C[Si]1(CF)CCCC1 < C[Si@H]1CCCC[C@H]1F < C[Si@H]1CCCC[C@@H]1F < C[C@H]1CC[Si@]1(C)CF < C=CCC[SiH](C)CF
0, 15, 40, 41, 42, 58, 64